Computed activation energies (gas phase, no zero-point energy; machine-learned potential)

Reactant: OB1CCNC1F
Product: F.OB1C=NCC1
Barrier: 155 ± 2 kJ/mol

Reactant: OB1CCNC1F
Product: O=BCCNCF
Barrier: 262 ± 2 kJ/mol

Reactant: OB1CCNC1F
Product: CCNC(F)B=O
Barrier: 264 ± 2 kJ/mol

Reactant: OB1CCNC1F
Product: C=NC(F)B(C)O
Barrier: 300 ± 2 kJ/mol

---

Reactant: C[C@@H]1C[C@]1(N)F
Product: CC1CC1=N.F
Barrier: 226 ± 2 kJ/mol

Reactant: C[C@@H]1C[C@]1(N)F
Product: CC(C)C(=N)F
Barrier: 279 ± 9 kJ/mol

Reactant: C[C@@H]1C[C@]1(N)F
Product: CCCC(=N)F
Barrier: 283 ± 9 kJ/mol